Calculated reaction energies (electronic energies, gas phase; reactants and products apart; closed-shell steps only; machine-learned potential)

reactant: C[C@H]1C[C@](C)(O)C1=O
product: C=C1CC(C)C1=O.O
reaction energy: 14.7 ± 0.3 kcal/mol

reactant: C[C@H]1C[C@](C)(O)C1=O
product: C=CCC(C)(O)C=O
reaction energy: 1.5 ± 0.3 kcal/mol

reactant: C[C@H]1C[C@](C)(O)C1=O
product: CC1=CC(C)C1=O.O
reaction energy: 12.4 ± 0.3 kcal/mol

reactant: C[C@H]1C[C@](C)(O)C1=O
product: CC(=O)C(=O)C(C)C
reaction energy: -14.2 ± 0.3 kcal/mol

reactant: C[C@H]1C[C@](C)(O)C1=O
product: CC1=C(O)C(C)(O)C1
reaction energy: 9.8 ± 0.3 kcal/mol

reactant: C#C/C(C)=C(\OC)SCC
product: C#CC(C)(C)C(=O)SCC
reaction energy: -27.8 ± 0.7 kcal/mol

reactant: C=CC/C(=C\O)CN
product: C[C@H]1C[C@]1(C=O)CN
reaction energy: -5.1 ± 0.6 kcal/mol

reactant: C=CC/C(=C\O)CN
product: C=C.C=C(C=O)CN
reaction energy: 15.9 ± 0.6 kcal/mol

reactant: C=CC/C(=C\O)CN
product: O/C=C1\CCCNC1
reaction energy: -13.3 ± 0.6 kcal/mol

reactant: C=CC/C(=C\O)CN
product: C=CCC(C=O)CN
reaction energy: -6.0 ± 0.6 kcal/mol

reactant: C=CC/C(=C\O)CN
product: C=CC/C=C/O.C=N
reaction energy: 25.3 ± 0.6 kcal/mol

reactant: BrC1C[SiH2]S1.CCCOCC
product: CCOCCC[SiH2]CC(S)Br
reaction energy: 0.1 ± 0.8 kcal/mol

reactant: BrC1C[SiH2]S1.CCCOCC
product: CCC.CCO[Si@H]1C[C@@H](Br)S1
reaction energy: -43.1 ± 0.8 kcal/mol

reactant: BrC1C[SiH2]S1.CCCOCC
product: CC.CCCO[Si@H]1C[C@H](Br)S1
reaction energy: -44.2 ± 0.8 kcal/mol